Isomers by computed energy, kJ/mol (gas phase, no zero-point energy; best shapes found; ±3 kJ/mol)

CC1N[B-]1(C)C#[O+]  0
CC(=O)B1NC1C  34
C=C(O)B1NC1C  52
CC(=O)[BH-]1[NH+]=C1C  60
CC(=O)[B-]1(C)C=[NH+]1  61

---

O=C(O)CC1CC=C(F)SC1  0
O=C(O)CC(C=S)C/C=C\F  85
O=C(O)CC(C=S)C/C=C/F  95
C=CC(F)S/C=C/CC(=O)O  102
CCC(F)SC#CCC(=O)O  148
C=CC(F)S/C=C/C=C(O)O  186